Isomers by computed energy, kcal/mol (electronic energies, gas phase; best shapes found; ±0.6 kcal/mol)

C[C@@H]1C(=O)N(C)[C@@H]1F  0.0
C/N=C(O)\C(C)=C\F  16.5
CNC(F)C(C)=C=O  18.5
CC1=C(O)N(C)C1F  34.5

CC/C=C\C(N)=N\C  0.0
C/C=C/C(C=N)NC  13.7
C=NC(N)/C=C\CC  14.6
C/C=C/[C@@H]1[C@@H](N)N1C  25.6
C/C=C/[CH-]/[N+](C)=C\N  36.7